Calculated reactions, lowest barriers found (gas phase, no zero-point energy; reactants and products apart; closed-shell steps only; machine-learned potential)

{"reactant": "CC[C@H](OC)[C@]1([SiH3])[C@@H](C)[C@H]1C", "reactions_ev": [{"product": "CC/C(C)=C(/[SiH3])C(CC)OC", "barrier": 2.91, "reaction_energy": -0.26, "error": 0.03}, {"product": "CC/C(C)=C(\\[SiH3])C(CC)OC", "barrier": 3.12, "reaction_energy": -0.26, "error": 0.03}]}

{"reactant": "C=CC=C=C=S.NCC1=C(N)N(Br)S1", "reactions_ev": [{"product": "NC[C@]12SN(Br)[C@@]1(N)CC=CC2=C=S", "barrier": 0.62, "reaction_energy": -2.41, "error": 0.04, "type": "[4+2] cycloaddition"}, {"product": "NCC1(C/C=C/C#C[S-])SN(Br)C1=[NH2+]", "barrier": 0.9, "reaction_energy": -0.16, "error": 0.04, "type": "addition"}]}

{"reactant": "CC1(F)CCCN1N", "reactions_ev": [{"product": "C=C1CCCN1N.F", "barrier": 3.07, "reaction_energy": 0.8, "error": 0.02, "type": "loss of hydrogen fluoride"}]}

{"reactant": "C=C(C)/N=C(/O)N(O)Cl", "reactions_ev": [{"product": "C/C(CCl)=N/C(O)=N/O", "barrier": 0.84, "reaction_energy": -1.63, "error": 0.03, "type": "[1,5] shift of a group"}, {"product": "C=C(C)NC(=O)N(O)Cl", "barrier": 1.44, "reaction_energy": -0.88, "error": 0.03, "type": "[1,3] hydrogen shift"}, {"product": "C/C(CCl)=N\\C(O)=N/O", "barrier": 1.53, "reaction_energy": -1.44, "error": 0.09, "type": "[1,5] shift of a group"}, {"product": "CC1=NC(O)(N(O)Cl)C1", "barrier": 1.58, "reaction_energy": 0.03, "error": 0.03, "type": "ring closure (ring of 4)"}, {"product": "C=C(C)/N=C(/O)N=O.Cl", "barrier": 1.75, "reaction_energy": -0.01, "error": 0.09, "type": "loss of hydrogen chloride"}, {"product": "C/C(CO)=N/C(O)=N/Cl", "barrier": 1.78, "reaction_energy": -2.02, "error": 0.09, "type": "[1,5] shift of a group"}]}

{"reactant": "CSC(=O)/N=C1/CC=C(C)C1", "reactions_ev": [{"product": "C=S.CC1=CCC(N=C=O)C1", "barrier": 2.06, "reaction_energy": 1.11, "error": 0.03}, {"product": "CSC(=O)N1[C@H]2C=C(C)C[C@H]21", "barrier": 2.59, "reaction_energy": 0.72, "error": 0.03}, {"product": "C=C(C)/C=C\\C=N\\C(=O)SC", "barrier": 2.74, "reaction_energy": 0.82, "error": 0.04}]}

{"reactant": "NCC(=O)C(O)(CBr)C(=O)F", "reactions_ev": [{"product": "F.O=C1CNC(=O)C1(O)CBr", "barrier": 1.1, "reaction_energy": -0.17, "error": 0.03, "type": "loss of hydrogen fluoride"}, {"product": "O=C1CN[C@](O)(F)[C@@]1(O)CBr", "barrier": 1.52, "reaction_energy": -0.05, "error": 0.04}, {"product": "NC=C=O.O/C(F)=C(/O)CBr", "barrier": 2.83, "reaction_energy": 2.4, "error": 0.03}, {"product": "N/C=C1\\O[C@](O)(F)[C@@]1(O)CBr", "barrier": 2.95, "reaction_energy": 1.01, "error": 0.03}, {"product": "N/C=C(/O)C(O)(CBr)C(=O)F", "barrier": 3.13, "reaction_energy": 0.41, "error": 0.03, "type": "[1,3] hydrogen shift"}, {"product": "NCC(=O)/C(=C\\Br)C(=O)F.O", "barrier": 3.41, "reaction_energy": 0.75, "error": 0.03, "type": "loss of water"}, {"product": "NCC=O.O=C(F)C(=O)CBr", "barrier": 4.45, "reaction_energy": 1.06, "error": 0.03}]}

{"reactant": "N#C[C@]1(C=O)P[SiH2][C@@H]1N", "reactions_ev": [{"product": "NC1[SiH2]PN=C=C1C=O", "barrier": 2.46, "reaction_energy": 0.71, "error": 0.09, "type": "[1,3] shift of a group"}, {"product": "N=C1P2[SiH2][C@H](N)[C@]12C=O", "barrier": 2.89, "reaction_energy": 0.55, "error": 0.03}, {"product": "N#CC(=C=O)C(N)[SiH2]P", "barrier": 3.01, "reaction_energy": 0.15, "error": 0.09}, {"product": "N#CC(C=O)(CN)P=[SiH2]", "barrier": 3.16, "reaction_energy": 0.53, "error": 0.03}, {"product": "N#C[C@]12P[SiH2][C@@H]1N[C@H]2O", "barrier": 3.35, "reaction_energy": 1.77, "error": 0.03}]}

{"reactant": "C[C@H]1CCC(=O)[C@@H](C)O1", "reactions_ev": [{"product": "C/C=C(/O)CCC(C)=O", "barrier": 3.09, "reaction_energy": 0.29, "error": 0.02}, {"product": "CCCCC(=O)C(C)=O", "barrier": 3.89, "reaction_energy": 0.07, "error": 0.09}]}

{"reactant": "C=C[C@H]1CS[C@@H](Cl)[C@]1(C)O", "reactions_ev": [{"product": "C/C=C/CSC(Cl)C(C)=O", "barrier": 1.92, "reaction_energy": 0.2, "error": 0.03}, {"product": "C=CC1CSC(Cl)=C1C.O", "barrier": 3.06, "reaction_energy": 0.51, "error": 0.03, "type": "loss of water"}, {"product": "C=CC(=C)[C@@](C)(O)[C@@H](S)Cl", "barrier": 3.38, "reaction_energy": 0.85, "error": 0.03}, {"product": "C=CCCSC(Cl)C(C)=O", "barrier": 3.84, "reaction_energy": 0.41, "error": 0.03}, {"product": "C[C@@]12OCC[C@H]1CS[C@H]2Cl", "barrier": 3.86, "reaction_energy": -0.03, "error": 0.03}]}

{"reactant": "C#C[Si](C)(CC)NC", "reactions_ev": [{"product": "C=C.C=C=[Si](C)NC", "barrier": 2.76, "reaction_energy": 2.56, "error": 0.02, "type": "loss of ethylene"}, {"product": "CC[Si]1(C)C=CCN1", "barrier": 3.18, "reaction_energy": -1.05, "error": 0.09}, {"product": "C#C.CC/[Si](C)=N/C", "barrier": 3.41, "reaction_energy": 2.66, "error": 0.02, "type": "loss of acetylene"}, {"product": "CN[Si]1(C)C=CCC1", "barrier": 3.47, "reaction_energy": -0.97, "error": 0.09}, {"product": "C.C#C/[Si](CC)=N\\C", "barrier": 3.61, "reaction_energy": 2.18, "error": 0.02, "type": "loss of methane"}, {"product": "C#C[SiH](C)CC.C=N", "barrier": 3.76, "reaction_energy": 1.89, "error": 0.02}, {"product": "C#C[SiH](C)NC.C=C", "barrier": 3.8, "reaction_energy": 1.5, "error": 0.02, "type": "loss of ethylene"}]}

{"reactant": "O=C1SSOC=C2CN12.PSC1=NCC1", "reactions_ev": [{"product": "O=C1SSO[C@H]([C@]2(SP)CC=N2)[C@H]2CN12", "barrier": 1.53, "reaction_energy": -1.52, "error": 0.05, "type": "addition"}, {"product": "O=C1SSOC[C@]2([C@]3(SP)CC=N3)CN12", "barrier": 1.66, "reaction_energy": -1.42, "error": 0.05, "type": "addition"}, {"product": "O=CSSO/C=C1/CN1PSC1=NCC1", "barrier": 2.24, "reaction_energy": -0.48, "error": 0.05}]}

{"reactant": "CBS/C(CN1CC1)=N/PS", "reactions_ev": [{"product": "CBS/C(CN1CC1)=[NH+]/P[S-]", "barrier": 1.3, "reaction_energy": 0.5, "error": 0.03, "type": "[1,3] hydrogen shift"}, {"product": "CBS/C(=C/N1CC1)N=P.S", "barrier": 2.3, "reaction_energy": 1.77, "error": 0.03, "type": "loss of hydrogen sulfide"}, {"product": "CBSC(/C=N/CC)=N/PS", "barrier": 2.91, "reaction_energy": -0.79, "error": 0.09}, {"product": "CBSC1=NCCN(PS)C1", "barrier": 3.33, "reaction_energy": -1.28, "error": 0.09}]}